Calculated relative energies of isomers, kcal/mol (gas phase, no zero-point energy; best shapes found; from a machine-learned potential)

isomer,energy
CCC(=O)OC(C)C=O,0
CCC(=O)O[C@H]1O[C@@H]1C,18 ± 1
C/C=C/OOC(=O)CC,70 ± 1

---

isomer,energy
[C-]#[N+][C@@](C)(F)[C@@H](C)P=C=O,0
CC1=PC(O)=C=NC1(C)F,31 ± 1
C[C@H]1P2O[C]C2=N[C@@]1(C)F,47 ± 1
C[C@H]1P2OC2=C=N[C@@]1(C)F,47 ± 1
C[C@H]1P=[O+][C-]=C=N[C@@]1(C)F,67 ± 2